Easiest reactions found, calculated (gas phase, electronic energies; products apart; closed-shell steps only)

# O=C1CC(c2ccc(Cl)cc2)C(=O)O1
→ O=C=CC(C(=O)O)c1ccc(Cl)cc1: barrier 65.6 ± 1.0 kcal/mol; energy change +23.3 ± 1.0 kcal/mol
→ C=C(C=O)c1ccc(Cl)cc1.O=C=O: barrier 79.3 ± 2.2 kcal/mol; energy change +13.8 ± 1.0 kcal/mol

* * *

# COCC1CC(=O)OC1=O
→ C=C1CC(=O)OC1=O.CO: barrier 57.7 ± 0.4 kcal/mol; energy change +16.9 ± 0.4 kcal/mol
→ COCC(C=C=O)C(=O)O: barrier 60.7 ± 0.4 kcal/mol; energy change +26.2 ± 0.4 kcal/mol
→ COCC(=C=O)CC(=O)O: barrier 72.2 ± 0.4 kcal/mol; energy change +25.1 ± 0.4 kcal/mol
→ COCC1=C(O)OC(=O)C1: barrier 80.8 ± 0.4 kcal/mol; energy change +19.5 ± 0.4 kcal/mol
→ C=C(O)OC(=O)/C=C/OC: barrier 87.6 ± 0.4 kcal/mol; energy change +31.7 ± 0.4 kcal/mol

* * *

# O=C1CC([SiH3])C(=O)O1
→ O=C=CCC(=O)O[SiH3]: barrier 57.9 ± 0.6 kcal/mol; energy change +4.3 ± 0.6 kcal/mol
→ O=C=C([SiH3])CC(=O)O: barrier 63.1 ± 0.6 kcal/mol; energy change +16.7 ± 0.6 kcal/mol
→ O=C=CC([SiH3])C(=O)O: barrier 66.5 ± 0.6 kcal/mol; energy change +25.0 ± 0.6 kcal/mol
→ O=C1OC(O)=CC1[SiH3]: barrier 79.2 ± 0.6 kcal/mol; energy change +20.3 ± 0.6 kcal/mol
→ O=C1[O+]=C(O)CC1[SiH2-]: barrier 80.9 ± 2.1 kcal/mol; energy change +76.0 ± 2.1 kcal/mol

* * *

# O=C1CC(CF)C(=O)O1
→ C=C1CC(=O)OC1=O.F: barrier 61.4 ± 0.6 kcal/mol; energy change +10.9 ± 0.6 kcal/mol
→ O=C=CC(CF)C(=O)O: barrier 62.7 ± 0.6 kcal/mol; energy change +25.9 ± 0.6 kcal/mol
→ O=C=C(CF)CC(=O)O: barrier 69.9 ± 0.6 kcal/mol; energy change +23.8 ± 0.6 kcal/mol
→ O=C1CC(CF)=C(O)O1: barrier 78.7 ± 0.6 kcal/mol; energy change +19.9 ± 0.6 kcal/mol
→ O=C1OC(O)=CC1CF: barrier 82.7 ± 0.6 kcal/mol; energy change +21.7 ± 0.6 kcal/mol
→ C=C(O)OC(=O)/C=C\F: barrier 93.6 ± 0.6 kcal/mol; energy change +41.0 ± 0.6 kcal/mol
→ O=C1CCC(F)C(=O)O1: barrier 106.8 ± 0.6 kcal/mol; energy change +6.2 ± 0.6 kcal/mol

* * *

# CC(=O)NC1CC(=O)OC1=O
→ C/C(O)=N/C1CC(=O)OC1=O: barrier 55.8 ± 0.8 kcal/mol; energy change +11.0 ± 0.8 kcal/mol
→ C.O=C=NC1CC(=O)OC1=O: barrier 87.8 ± 0.8 kcal/mol; energy change +19.0 ± 0.8 kcal/mol

* * *

# CC(=O)OC1CC(=O)OC1=O
→ CC(=O)O.O=C1C=CC(=O)O1: barrier 43.5 ± 0.5 kcal/mol; energy change +11.3 ± 0.5 kcal/mol
→ CC(=O)OC(C=C=O)C(=O)O: barrier 65.3 ± 0.5 kcal/mol; energy change +22.9 ± 0.4 kcal/mol
→ C=C=O.O=C1CC(O)C(=O)O1: barrier 69.0 ± 0.4 kcal/mol; energy change +38.0 ± 0.4 kcal/mol
→ C=C(O)OC1CC(=O)OC1=O: barrier 76.9 ± 0.5 kcal/mol; energy change +26.5 ± 0.5 kcal/mol